Calculated barriers (gas phase, no zero-point energy; relative to separate molecules)

# C[C@H]1N[C@H](Br)CO1
- Br.CC1N=CCO1: activation energy 18.9 ± 0.5 kcal/mol  (loss of hydrogen bromide)
- CC(Br)OCC=N: activation energy 43.1 ± 0.6 kcal/mol
- C=CNC(Br)CO: activation energy 64.3 ± 0.5 kcal/mol
- C/C=N/C(Br)CO: activation energy 65.0 ± 0.5 kcal/mol
- C/C=N\C(Br)CO: activation energy 65.0 ± 0.5 kcal/mol
- C=C(Br)NC(C)O: activation energy 92.6 ± 0.5 kcal/mol
# COC(O)(CS)CCO
- CO.O=C(CS)CCO: activation energy 46.3 ± 0.6 kcal/mol  (loss of methanol)
- CO/C(=C/S)CCO.O: activation energy 69.5 ± 0.6 kcal/mol  (loss of water)
- CO.OC/C=C(/O)CS: activation energy 69.9 ± 0.6 kcal/mol  (loss of methanol)
- CO/C(=C\S)CCO.O: activation energy 71.6 ± 0.7 kcal/mol  (loss of water)
- C=CC(O)(CS)OC.O: activation energy 73.7 ± 0.6 kcal/mol  (loss of water)
- COC(=O)CCO.CS: activation energy 86.5 ± 0.6 kcal/mol  (loss of methanethiol)
# C/C(CC(=N)O)=N\S
- C/C(CC(N)=O)=N\S: activation energy 34.6 ± 0.6 kcal/mol  ([1,3] hydrogen shift)
- C/C(=C\C(=N)O)NS: activation energy 60.4 ± 0.6 kcal/mol  ([1,3] hydrogen shift)
- C/C(CC#N)=N\S.O: activation energy 66.5 ± 0.6 kcal/mol  (loss of water)
# C#CO/C(N)=C(/N)OC
- C=C=O.COC(N)=C=N: activation energy 35.9 ± 0.6 kcal/mol  (loss of ketene)
- C#CO.COC(N)=C=N: activation energy 47.9 ± 0.6 kcal/mol
- C#COC(N)=C=N.CO: activation energy 61.1 ± 0.6 kcal/mol  (loss of methanol)
- C#COC(C)(N)C(N)=O: activation energy 63.0 ± 0.7 kcal/mol  ([1,3] shift of a group)
# C=C(S)C1CN1.O=C/C(Cl)=C\C1=NOO1
- O=C[C@](Cl)(CC(=S)[C@@H]1CN1)CC1=NOO1: activation energy 25.3 ± 1.1 kcal/mol  (addition)
# C=C(C(=N)Cl)C(=O)Cl
- N=C(Cl)C(=C=O)CCl: activation energy 41.5 ± 0.6 kcal/mol  ([1,3] shift of a group)
- O=C(Cl)C1=C(Cl)NC1: activation energy 41.6 ± 0.6 kcal/mol  (ring closure (ring of 4))
- C=C(C#N)C(=O)Cl.Cl: activation energy 44.2 ± 0.6 kcal/mol  (loss of hydrogen chloride)
- N=C=C(CCl)C(=O)Cl: activation energy 44.7 ± 0.6 kcal/mol  ([1,3] shift of a group)
- C=C1C(=O)N=C1Cl.Cl: activation energy 50.7 ± 0.6 kcal/mol  (loss of hydrogen chloride)
- N=C(Cl)C1(Cl)CC1=O: activation energy 61.1 ± 0.6 kcal/mol
- C=C(Cl)C(=N)Cl.[C-]#[O+]: activation energy 65.3 ± 0.6 kcal/mol  (loss of carbon monoxide)
- C=CC(=O)Cl.N#CCl: activation energy 103.8 ± 0.6 kcal/mol